[R]CC(=O)OC(=O)CC#N: computed barriers against R (gas phase, no zero-point energy; products apart; lowest routes found; machine-learned potential, ±0.8 kcal/mol)

R = chloromethyl: N#CCC(=O)OC(=O)CCCl → N#CC=C=O.O=C(O)CCCl

barrier, reaction energy (kcal/mol)
R = 4-chlorophenyl, 35, 23
R = H, 34, 23
R = dimethylamino, 33, 21
R = hydroxy, 35, 22
R = chloromethyl, 34, 21